Easiest computed reactions found for C=CCCN=C, by partner (electronic energies, gas phase; relative to separate molecules; closed-shell steps only; from a machine-learned potential, ±0.7 kcal/mol)

2-methoxybutadiene: C=CCCN1CC=C(OC)CC1, barrier 32.5 kcal/mol, ΔE -34.0 kcal/mol
trimethylphosphine: C=NCCC(C)CP(C)C, barrier 88.2 kcal/mol, ΔE -22.5 kcal/mol
phosphine: C=CCCNCP, barrier 36.8 kcal/mol, ΔE -18.6 kcal/mol
hydrogen cyanide: C=NC/C=C/CC=N, barrier 34.9 kcal/mol, ΔE -9.0 kcal/mol
methyl vinyl ether: C=CC/C=N/CCCOC, barrier 31.8 kcal/mol, ΔE -25.2 kcal/mol